Lowest calculated barriers found (gas phase, electronic energies; products apart; from a machine-learned potential)

NC(=O)Br

| product | barrier (kJ/mol) | reaction energy (kJ/mol) | kind |
|---|---|---|---|
| Br.N=C=O | 144 ± 2 | 57 ± 2 | loss of hydrogen bromide |
| N=C(O)Br | 225 ± 1 | 72 ± 1 | [1,3] hydrogen shift |

* * *

C=C(C)/C(=C\CC)CCC

| product | barrier (kJ/mol) | reaction energy (kJ/mol) | kind |
|---|---|---|---|
| C/C=C\C(CCC)=C(C)C | 169 ± 2 | -6 ± 2 | [1,5] hydrogen shift |

* * *

C=C(CN)/C(N)=C/C

| product | barrier (kJ/mol) | reaction energy (kJ/mol) | kind |
|---|---|---|---|
| CC1CC(CN)=C1N | 180 ± 2 | 20 ± 2 | ring closure (ring of 4) |
| C=C1CNC1(N)CC | 261 ± 9 | 44 ± 2 |  |
| C[C@H]1C(=N)[C@]1(C)CN | 281 ± 9 | 77 ± 2 |  |
| C=C/C(N)=C/C.C=N | 337 ± 9 | 93 ± 2 |  |